Easiest reactions found, calculated (electronic energies, gas phase; products apart, ions in contact; closed-shell steps only; from a machine-learned potential)

reaction, reaction energy, barrier (kcal/mol)
C#CNC1=CC(C)=CC1 -> C#CNC1=CCC(C)=C1 | 0.0 ± 0.6 | 34.0 ± 0.6
C#CNC1=CC(C)=CC1 -> CC1=CCC2=NC=CC12 | -30.2 ± 0.6 | 68.9 ± 0.6
C#CNC1=CC(C)=CC1 -> C#CN[C@@H]1C=C2C[C@H]2C1 | 54.2 ± 0.6 | 124.4 ± 0.7
C[Si](C)(Cl)Cc1ccc(N)cc1 -> C[Si](C)(Cl)CC1=CCC(=N)C=C1 | 27.2 ± 0.8 | 81.4 ± 0.8
C[Si](C)(Cl)Cc1ccc(N)cc1 -> C=C1C=CC(N)([Si](C)(C)Cl)C=C1 | 31.8 ± 0.8 | 86.8 ± 0.9
C[Si](C)(Cl)Cc1ccc(N)cc1 -> C[Si](C)(Cl)CC1=CCC(N)=C=C1 | 69.8 ± 0.9 | 102.9 ± 0.8
CC1=CC[C@@H](N)[C@@H]1SF -> CC1=CCC(N)C1=S.F | -11.6 ± 0.6 | 50.3 ± 0.6
CC1=CC[C@@H](N)[C@@H]1SF -> CC1=CC(N)C=C1.FS | 28.8 ± 0.6 | 54.7 ± 0.6
CC1=CC[C@@H](N)[C@@H]1SF -> CC1=CCC(N)[CH-][S+]1F | 21.7 ± 0.6 | 61.5 ± 0.6
CC1=CC[C@@H](N)[C@@H]1SF -> CC1=CC=CC1SF.N | 14.3 ± 0.6 | 66.6 ± 0.6
CC1=CC[C@@H](N)[C@@H]1SF -> C=C[C@@H](C)[C@H](C=N)SF | 20.3 ± 0.7 | 73.8 ± 0.6
CNC1O[SiH2]C1=N -> C/N=C/C(=N)[SiH2]O | -20.9 ± 0.5 | 21.3 ± 0.5
CNC1O[SiH2]C1=N -> CNC(=O)C(=N)[SiH3] | -5.1 ± 0.5 | 57.0 ± 0.5
CNC1O[SiH2]C1=N -> CN/C=C(\N)[SiH]=O | -11.8 ± 0.5 | 71.3 ± 0.5
C/C(CO)=[O+]\C(F)(F)F -> CC(C=[OH+])OC(F)(F)F | -4.0 ± 0.6 | 16.1 ± 0.6
C/C(CO)=[O+]\C(F)(F)F -> CC1=[O+]C1.F.O=C(F)F | 17.9 ± 0.6 | 35.3 ± 0.6
C/C(CO)=[O+]\C(F)(F)F -> C[C+](F)CO.O=C(F)F | 12.0 ± 0.6 | 38.4 ± 0.6
C/C(CO)=[O+]\C(F)(F)F -> CC1=[O+]C1.OC(F)(F)F | 17.5 ± 0.6 | 47.0 ± 0.6
C/C(CO)=[O+]\C(F)(F)F -> C/C(=C\[OH2+])OC(F)(F)F | 17.2 ± 0.6 | 53.9 ± 0.6
C/C(CO)=[O+]\C(F)(F)F -> C=C(CO)[OH+]C(F)(F)F | 27.6 ± 0.6 | 67.6 ± 0.7
CSCS(=O)(=O)O -> CSC=S(=O)(O)O | 45.7 ± 0.5 | 65.4 ± 0.5
CSCS(=O)(=O)O -> C=S.C=S(=O)(O)O | 74.9 ± 0.5 | 77.0 ± 0.5
CSCS(=O)(=O)O -> O=S1(O)(O)CSC1 | 53.8 ± 0.5 | 81.9 ± 0.5
CSCS(=O)(=O)O -> CSS(=O)(=O)CO | 12.2 ± 0.5 | 86.3 ± 0.6
O=C(O)/C=C\CC(=O)O -> O=C(O)/C=C\C=C(O)O | 13.5 ± 0.4 | 35.0 ± 0.4
O=C(O)/C=C\CC(=O)O -> C=CCC(=O)O.O=C=O | -3.8 ± 0.4 | 46.9 ± 0.4
O=C(O)/C=C\CC(=O)O -> O.O=C=C/C=C/C(=O)O | 30.2 ± 0.4 | 53.6 ± 0.4
O=C(O)/C=C\CC(=O)O -> OC1=C[C@@H]2C[C@](O)(O1)O2 | 45.8 ± 0.4 | 56.5 ± 0.4
O=C(O)/C=C\CC(=O)O -> C=C/C=C(/O)OC(=O)O | 24.2 ± 0.4 | 58.7 ± 0.4
O=C(O)/C=C\CC(=O)O -> O=C(O)CC=C=C(O)O | 41.4 ± 0.4 | 79.0 ± 0.4
CCC(=O)C(C)(C)C(C)F -> C=CC(C)(C)C(=O)CC.F | 17.8 ± 0.7 | 58.1 ± 0.7
CCC(=O)C(C)(C)C(C)F -> C/C=C(\O)C(C)(C)C(C)F | 10.8 ± 0.7 | 73.5 ± 0.7
CCC(=O)C(C)(C)C(C)F -> CC(C)=C(C)F.CCC=O | 26.8 ± 0.7 | 79.8 ± 0.7
CCC(=O)C(C)(C)C(C)F -> C=C(C)C(C)F.CCC=O | 29.1 ± 0.7 | 85.3 ± 0.8
C=NPC(C)(/C=C\C)NC -> CN/C(C)=C/C(C)CN=P | -2.5 ± 0.7 | 31.8 ± 0.7
C=NPC(C)(/C=C\C)NC -> C=N[P-]C(C)(/C=C\C)[NH2+]C | 24.5 ± 0.7 | 39.4 ± 0.7
C=NPC(C)(/C=C\C)NC -> C=NP1[C@@H](CC)[C@]1(C)NC | -9.5 ± 0.7 | 61.2 ± 2.1
C=NPC(C)(/C=C\C)NC -> C=NPC(=C)/C=C\C.CN | 17.3 ± 0.7 | 72.2 ± 0.7
C=NPC(C)(/C=C\C)NC -> C=NP[C@@]1(C)[C@@H](CC)N1C | 7.1 ± 0.7 | 85.7 ± 0.7
O=S(=O)(O)CC(F)F -> O=S(O)(O)=CC(F)F | 43.7 ± 0.6 | 65.0 ± 0.6
O=S(=O)(O)CC(F)F -> F.O=S(=O)(O)/C=C/F | 21.5 ± 0.6 | 67.2 ± 0.6
O=S(=O)(O)CC(F)F -> O.O=S(=O)=CC(F)F | 42.3 ± 0.6 | 67.4 ± 0.6
O=S(=O)(O)CC(F)F -> F.O=S(=O)(O)/C=C\F | 24.2 ± 0.6 | 69.9 ± 0.6
O=S(=O)(O)CC(F)F -> CC(F)F.O=S(=O)=O | 19.9 ± 0.6 | 70.5 ± 0.6
C=C(CC)O/C(C)=N/C -> C#CCC.CNC(C)=O | 12.8 ± 0.6 | 48.7 ± 0.6
C=C(CC)O/C(C)=N/C -> C=C=CC.CNC(C)=O | 12.2 ± 0.6 | 52.5 ± 0.6
C[C@@H](CS)C(C)(C)[C@H](N)Cl -> CC(CS)C(C)(C)C=N.Cl | 15.9 ± 0.7 | 21.6 ± 0.7
C[C@@H](CS)C(C)(C)[C@H](N)Cl -> C=S.CCC(C)(C)C(N)Cl | 22.9 ± 0.7 | 80.8 ± 0.7
C[C@@H](CS)C(C)(C)[C@H](N)Cl -> CC(C)C(C)(C)C(Cl)NS | 7.3 ± 0.7 | 97.3 ± 2.1
C[C@@H](CS)C(C)(C)[C@H](N)Cl -> C.C[C@H]1[C@H](S)[C@@]1(C)[C@H](N)Cl | 21.1 ± 0.7 | 102.3 ± 2.1
C[C@@H](CS)C(C)(C)[C@H](N)Cl -> CC(C)C(C)CS.N=CCl | 18.8 ± 0.7 | 104.2 ± 0.7